Calculated reactions and barriers (gas phase, no zero-point energy; reactants and products apart; closed-shell steps only; machine-learned potential, ±0.8 kcal/mol)

CCO[C:1](Br)([O:2][CH3:3])[N:4](C)[CH3:5]>>CCO[C:1](Br)=[O:2].C[N:4]=[CH2:5].[CH4:3]
broken C1–N4, O2–C3, C5–H6; formed C3–H6
barrier 82.9 kcal/mol, ΔE +10.1 kcal/mol

C/C([SH:3])=[N:4]\C#N.ONC[C:2](Cl)=[CH2:1]>>CC(=[S:3])[N:4](C#N)[CH2:1][CH:2](Cl)CNO
broken S3–H5; formed C1–N4, C2–H5
barrier 28.9 kcal/mol, ΔE -25.9 kcal/mol

C/[C:2](S)=N\C#[N:3].C=C(Cl)C[NH:1]O>>C=C(Cl)C[N:1](O)[C:2](C)(S)N=C=[NH:3]
broken N1–H4; formed N1–C2, H4–N3
barrier 32.1 kcal/mol, ΔE -7.7 kcal/mol

C/C(S)=N\[C:3]#[N:4].ON[CH2:2]C(Cl)=[CH2:1]>>C/C(S)=N\[C:3]([CH2:1]/C(Cl)=[CH:2]\NO)=[NH:4]
broken C2–H5; formed C1–C3, H5–N4
barrier 34.3 kcal/mol, ΔE -13.8 kcal/mol

C/[C:3](S)=N\C#[N:4].ONC[C:2](Cl)=[CH2:1]>>C[C@:3]1(S)N=C=[N:4][CH2:1][C@:2]1(Cl)CNO
formed C1–N4, C2–C3
barrier 42.2 kcal/mol, ΔE +12.3 kcal/mol

C/[C:3](S)=N\C#[N:4].ONC[C:2](Cl)=[CH2:1]>>C[C@:3]1(S)N=C=[N:4][CH2:1][C@@:2]1(Cl)CNO
formed C1–N4, C2–C3
barrier 42.7 kcal/mol, ΔE +12.0 kcal/mol